Computed reactant, transition state and product (gas phase, electronic energies; from a machine-learned potential, ±0.5 kcal/mol)

C=C=C(O)C(=C=N)C=C → C=CC1=C(O)C(=C)C1=N (ring closure (ring of 4))

16
reactant, positions in Å
C 2.414 0.476 -1.672
C 1.396 0.679 -0.876
C 0.370 0.834 -0.073
O -0.129 2.088 0.195
C -0.288 -0.307 0.602
C 0.486 -1.149 1.270
N 1.180 -1.850 1.989
C -1.734 -0.519 0.527
C -2.557 0.164 -0.277
H 3.426 0.433 -1.289
H 2.279 0.352 -2.739
H -0.823 1.992 0.853
H 1.620 -2.652 1.546
H -2.135 -1.284 1.180
H -3.616 -0.044 -0.276
H -2.191 0.926 -0.950

16
transition state, 17 kcal/mol above the reactant
C 2.517 0.278 -1.388
C 1.539 0.398 -0.511
C 0.284 0.834 -0.180
O -0.137 2.112 -0.257
C -0.389 -0.235 0.478
C 0.667 -1.015 0.883
N 1.220 -1.773 1.683
C -1.807 -0.522 0.591
C -2.769 0.155 -0.050
H 3.461 -0.174 -1.110
H 2.404 0.599 -2.417
H -0.899 2.221 0.321
H 2.030 -2.277 1.340
H -2.075 -1.321 1.272
H -3.810 -0.075 0.116
H -2.541 0.935 -0.765

16
product, -26 kcal/mol relative to the reactant
C 2.698 0.348 -0.894
C 1.476 0.112 -0.419
C 0.166 0.763 -0.439
O -0.173 1.926 -0.989
C -0.469 -0.208 0.297
C 0.800 -0.962 0.404
N 1.103 -2.049 0.982
C -1.795 -0.431 0.815
C -2.902 0.187 0.380
H 3.502 -0.349 -0.711
H 2.911 1.237 -1.470
H -1.091 2.120 -0.779
H 2.089 -2.261 0.843
H -1.867 -1.162 1.610
H -3.865 -0.016 0.824
H -2.887 0.883 -0.450

Bond lengths, start to saddle to product (Å; atoms in order): C2-C6 2.96, 2.17, 1.51


C=C1C(=C=C(O)CC)C1O → C=C1/C(=C\C(=O)CC)C1O ([1,3] hydrogen shift)

20
reactant, positions in Å
C -2.530 -0.363 2.762
C -1.906 0.300 1.795
C -0.995 0.326 0.704
C -0.149 -0.253 -0.095
C 0.691 -0.847 -0.912
O 0.291 -1.487 -2.062
C 2.171 -0.911 -0.716
C 2.932 -0.209 -1.836
C -1.747 1.575 1.041
O -2.732 1.990 0.137
H -2.317 -1.405 2.948
H -3.268 0.124 3.384
H -0.659 -1.380 -2.155
H 2.456 -1.965 -0.681
H 2.411 -0.472 0.250
H 2.683 -0.645 -2.801
H 4.006 -0.304 -1.684
H 2.684 0.850 -1.866
H -1.188 2.381 1.507
H -3.504 2.258 0.641

20
transition state, 45 kcal/mol above the reactant
C -1.284 -0.023 2.573
C -1.305 0.696 1.454
C -0.995 0.863 0.075
C -0.470 0.467 -1.092
C 0.396 -0.649 -1.275
O 0.143 -1.095 -2.450
C 1.498 -1.233 -0.469
C 2.845 -1.021 -1.168
C -1.950 1.813 0.700
O -3.297 1.742 0.324
H -0.674 -0.911 2.664
H -1.894 0.256 3.422
H -0.605 -0.143 -2.488
H 1.301 -2.301 -0.366
H 1.495 -0.782 0.522
H 2.833 -1.483 -2.153
H 3.650 -1.461 -0.585
H 3.051 0.041 -1.292
H -1.578 2.819 0.877
H -3.832 1.965 1.088

20
product, -27 kcal/mol relative to the reactant
C -0.640 0.160 2.333
C -1.094 0.725 1.218
C -1.054 0.902 -0.186
C -0.542 0.648 -1.392
C 0.648 -0.201 -1.618
O 1.071 -0.359 -2.747
C 1.298 -0.851 -0.417
C 2.509 -1.686 -0.785
C -2.132 1.584 0.574
O -3.437 1.114 0.394
H 0.224 -0.489 2.322
H -1.131 0.333 3.280
H -0.996 1.068 -2.282
H 0.534 -1.454 0.081
H 1.557 -0.060 0.291
H 2.235 -2.483 -1.472
H 2.949 -2.131 0.105
H 3.263 -1.077 -1.278
H -2.045 2.660 0.700
H -3.890 1.162 1.239

Bond lengths, start to saddle to product (Å; atoms in order): O6-H13 0.96, 1.21, 2.55; C4-H13 2.40, 1.53, 1.08